Easiest reactions found, calculated (electronic energies, gas phase; products apart; closed-shell steps only)

CC1CC(=N)[BH-]1[N+]1=C(SC=O)C1

| product | barrier (kcal/mol) | reaction energy (kcal/mol) |
|---|---|---|
| C=C(SC=O)N1BC(C)CC1=N | 25.4 ± 0.8 | -80.6 ± 0.9 |

C[C@@]12CC[C@]1(O)S2

| product | barrier (kcal/mol) | reaction energy (kcal/mol) |
|---|---|---|
| CC1(S)CCC1=O | 27.2 ± 0.5 | -12.3 ± 0.5 |
| CC(=S)C1(O)CC1 | 43.0 ± 0.5 | 1.9 ± 0.5 |
| CC1(C(O)=S)CC1 | 47.0 ± 0.5 | -13.6 ± 0.5 |
| CC1(S)CC=C1O | 51.5 ± 0.5 | 2.0 ± 0.5 |
| CC1(O)CCC1=S | 53.1 ± 0.6 | -3.1 ± 0.5 |
| C=C1CCC1(O)S | 55.8 ± 0.5 | 4.0 ± 0.5 |
| CC1=CCC1(O)S | 59.3 ± 0.5 | 3.4 ± 0.5 |
| CC1CCC(=O)S1 | 71.4 ± 0.5 | -39.9 ± 0.5 |
| CCC1(C)SC1=O | 76.2 ± 0.5 | -15.2 ± 0.5 |

C=C1CCC(CCC)CO1

| product | barrier (kcal/mol) | reaction energy (kcal/mol) |
|---|---|---|
| C=C(CCC)CCC(C)=O | 61.5 ± 0.4 | -2.8 ± 0.4 |
| C=C=CCC(CO)CCC | 86.8 ± 0.4 | 28.8 ± 0.4 |
| CC[C@@H]1[C@@H]2CC[C@@]1(C)OC2 | 90.2 ± 0.4 | -11.1 ± 0.4 |
| C=CCCC(C=O)CCC | 100.6 ± 0.5 | 6.0 ± 0.4 |

C/C(N)=C/C=C=O

| product | barrier (kcal/mol) | reaction energy (kcal/mol) |
|---|---|---|
| CC(=N)/C=C\C=O | 35.8 ± 0.5 | 1.1 ± 0.5 |
| CC1C=CC(=O)N1 | 39.9 ± 0.5 | -29.5 ± 0.5 |
| CC1(N)C=CC1=O | 41.4 ± 0.5 | 6.1 ± 0.5 |
| Cc1ccc(O)[nH]1 | 42.5 ± 0.5 | -21.1 ± 0.5 |
| CC(=N)C1C=C1O | 54.9 ± 0.5 | 39.9 ± 0.5 |

CN=C=C(CN=N)COC

| product | barrier (kcal/mol) | reaction energy (kcal/mol) |
|---|---|---|
| C=C(/C=N/C)COC.N#N | 15.3 ± 0.7 | -63.0 ± 0.7 |
| C=C(/C=N\C)COC.N#N | 17.9 ± 0.7 | -56.6 ± 0.7 |
| C=C(/C=N/C)CN=N.C=O | 53.1 ± 0.7 | -0.5 ± 0.7 |
| COCC(C)(C#N)CN=N | 60.3 ± 2.1 | -32.1 ± 0.7 |

C/C=C(C)/C=C(/O)C(=O)F

| product | barrier (kcal/mol) | reaction energy (kcal/mol) |
|---|---|---|
| CC1=CC(O)=C(F)OC1C | 32.2 ± 0.7 | 11.8 ± 0.7 |